Calculated reaction energies (gas phase, electronic energies; products apart; closed-shell steps only; machine-learned potential, ±0.6 kcal/mol)

reactant: C[C@@H](Cl)[C@H]1CCOC1
product: C=CC1CCOC1.Cl
reaction energy: 21 kcal/mol

reactant: C[C@@H](Cl)[C@H]1CCOC1
product: C/C=C1\CCOC1.Cl
reaction energy: 19 kcal/mol

reactant: C[C@@H](Cl)[C@H]1CCOC1
product: C=C(CCO)C(C)Cl
reaction energy: 9 kcal/mol

reactant: C[C@@H](Cl)[C@H]1CCOC1
product: C=C[C@@H](CO)[C@@H](C)Cl
reaction energy: 10 kcal/mol

reactant: C[C@@H](Cl)[C@H]1CCOC1
product: C[C@H](CC=O)[C@@H](C)Cl
reaction energy: -5 kcal/mol

reactant: C[C@@H](Cl)[C@H]1CCOC1
product: CC[C@@H](C=O)[C@@H](C)Cl
reaction energy: -2 kcal/mol